Computed reactant, transition state and product (gas phase, no zero-point energy; ±0.5 kcal/mol)

NN=C=C(N)O → N.N#CC(N)=O (loss of ammonia)

Reactant (Å):
N -0.9 0.3 -2.3
N -1.1 -0.0 -1.0
C -0.1 -0.0 -0.2
C 0.5 -0.3 0.9
N 0.8 0.6 1.9
O 1.0 -1.5 1.2
H -1.8 0.7 -2.7
H -0.1 0.9 -2.5
H 1.0 0.2 2.8
H 0.2 1.4 2.0
H 0.8 -2.1 0.5

Transition state (Å), 12 kcal/mol above it:
N -0.3 -0.3 -1.7
N -1.4 0.2 -0.9
C -1.1 0.5 0.4
C 0.2 0.0 0.9
N 0.7 0.6 2.0
O 0.8 -1.0 0.4
H -0.8 -0.8 -2.5
H 0.2 0.5 -2.2
H 1.5 0.3 2.4
H 0.1 1.2 2.4
H 0.5 -1.0 -0.6

Product (Å), at -61 kcal/mol:
N 0.6 0.0 -1.7
N -2.5 0.0 0.1
C -1.5 -0.2 0.6
C -0.2 -0.4 1.2
N 0.4 0.7 1.7
O 0.3 -1.5 1.2
H -0.3 0.1 -2.2
H 1.2 0.3 -2.4
H 1.4 0.6 2.0
H 0.1 1.6 1.5
H 0.7 -1.0 -1.5

Changing bonds at start, saddle and product (Å; atoms numbered as listed): N1–N2 1.39, 1.55, 3.55; O6–H11 0.96, 1.05, 2.83; N1–H11 4.11, 1.53, 1.01